Isomers, calculated energies in kJ/mol (gas phase, electronic energies; best shapes found)

C=C(C)/C=C/C(OC(C)=O)=[O+]/C < C=C(C)C1C=C(OC)OC(C)=[O+]1 < C=C(C)/C=C/C(OC(=C)O)=[O+]/C
0, 65 ± 2, 72 ± 2

ON1CO/C(=C\Cl)C1 < C/C(=C/Cl)OCN=O < CO/C(=C\Cl)CN=O
0, 88 ± 2, 102 ± 2

C/C=C\C(C)C=O < C/C=C\C=C\OC < C=C/C=C\COC
0, 67 ± 1, 89 ± 1

C[SiH]1SC(=O)C1=C=N < C/[SiH]=C1\C=NOC1=S < C[SiH]1C2=C1C(=S)ON2 < C[SiH]1C(=N)/C1=C1\OS1
0, 237 ± 2, 343 ± 2, 416 ± 2

C=C(/C=C/C1CCC1)S(C)(=O)=O < CS(=O)(=O)[C@@H]1C=C[C@@H]1C1CCC1 < CS(=O)(=O)C1=CC(C2CCC2)C1 < CS(=O)(O)=C1C=C(C2CCC2)C1
0, 44 ± 4, 49 ± 4, 238 ± 4

C=C(/C=C/C1CC1)CC(=O)O < C=C(/C=C\C1CC1)CC(=O)O < O=C(O)CC1=CC(C2CC2)C1 < O=C1C[C@@H]2C[C@@H](C3CC3)[C@H]2O1 < OC1(O)CC2=C[C@@H](C3CC3)[C@H]21
0, 9 ± 2, 40 ± 2, 109 ± 2, 283 ± 2

CCCN1[SiH2]CC1C < CC/C=N/C(C)C[SiH3] < C/C=C/NC(C)C[SiH3]
0, 52 ± 2, 76 ± 2

C=CNCC(=O)NC=C < C=C/N=C1\CNC(C)O1 < C/C=N/C1=CNC(C)O1 < C=C/N=C(/O)C/N=C/C < C=C/N=C(/O)CNC=C < C[C@@H]1NC[C@@]2(CC=N2)O1
0, 20 ± 3, 41 ± 3, 45 ± 3, 63 ± 3, 68 ± 3

CO/C(=C/O)C(=O)Cl < COC(C=O)C(=O)Cl < CO/C(C=O)=C(/O)Cl < CO[C@@]1(Cl)C(=O)[C@@H]1O
0, 16 ± 2, 32 ± 2, 190 ± 2

C1=C[C@@H]2OC[C@@H]2OCO1 < C#C[C@@H]1OC[C@@H]1OCO < OCOC1C=C=COC1
0, 104 ± 2, 120 ± 2